Computed reactions and their energies (electronic energies, gas phase; reactants and products apart; machine-learned potential, ±0.8 kcal/mol)

Reactions of CC(=O)CC(=O)O.O=[N+]([O-])O

| product | reaction energy (kcal/mol) |
|---|---|
| C/C(O)=C\C(=O)O.O=[N+]([O-])O | 4.9 |

Reactions of C=[N+](C)[O-].Cc1ccc(CC(=O)O)cc1

| product | reaction energy (kcal/mol) |
|---|---|
| C=NC.Cc1ccc(CC(=O)OO)cc1 | 29.6 |
| C=NC.Cc1ccc(COC(=O)O)cc1 | -33.5 |

Reactions of C=[N+](C)[O-].CC(=O)O

| product | reaction energy (kcal/mol) |
|---|---|
| CC(=O)OCN(C)O | -13.0 |
| C=C(O)OCN(C)O | 14.2 |
| C=C=O.C=NO.CO | 40.7 |
| C=[N+]([O-])C(C)(O)OC | 8.9 |

Reactions of C=[N+](C)[O-].O=C(O)CCC(=O)O

| product | reaction energy (kcal/mol) |
|---|---|
| CN(O)COC(=O)CCC(=O)O | -13.6 |
| CN1COC(O)(CCC(=O)O)O1 | -7.4 |